[3,3] sigmatropic shift: 15 computed examples (electronic energies, gas phase)

reaction energy in kcal/mol
C=COC(C=C)/C=C/CCl | C=C/C=C/C(CCl)CC=O | -20.8 ± 0.7
C=COC(C#N)/C=C/C1CCC1 | N#C/C=C/C(CC=O)C1CCC1 | -22.0 ± 0.8
C=COC(C#CC)/C=C/[SiH3] | CC(=C=C/C=C/[SiH3])CC=O | -23.3 ± 0.7
C=COC(/C=C/P(C)C)OC | CO/C=C/C(CC=O)P(C)C | -12.2 ± 0.8
C=CCC(C=C)OC=C | C=CC/C=C/CCC=O | -17.4 ± 0.4
C=COC(/C=C/C(=C)C)CCl | C=C(C)C(/C=C/CCl)CC=O | -10.7 ± 0.8
C=COC(/C=C\Cl)c1cccs1 | O=CCC1C=CS/C1=C\C=C/Cl | -5.5 ± 0.8
C=CC/C=C/COC=C | C=CCC(C=C)CC=O | -16.3 ± 0.4
C=COC(/C=C/C(F)F)OC(F)(F)F | O=CCC(/C=C\OC(F)(F)F)C(F)F | -15.7 ± 1.0
C=CO[C@@H](/C=C/[C@@H]1CO1)C1CCC1 | O=CC[C@H](/C=C/C1CCC1)[C@@H]1CO1 | -15.3 ± 0.5
C=C/C=C/C(O)OC=C | C=CC(/C=C/O)CC=O | -6.6 ± 0.4
C=COC(C=C)C(=C)N | C=C/C=C(\N)CCC=O | -21.5 ± 0.6
C=COC(Br)/C=C/P(C)C | CP(C)C(/C=C/Br)CC=O | -13.5 ± 0.7
C=COC(C#N)/C=C/OC | CO/C=C/C=C=NCC=O | 8.1 ± 0.7
C=COC(C=C)C(F)(F)F | O=CCC/C=C\C(F)(F)F | -17.8 ± 0.7